Isomers by computed energy, kcal/mol (electronic energies, gas phase; best shapes found; machine-learned potential, ±0.7 kcal/mol)

isomer,energy
C=C(S)C(=O)F,0
FC1=C(S)CO1,41
F[C@@]12OC[C@@H]1S2,43
FC1=[O+][CH-]C1S,87

isomer,energy
C=NS/C(Cl)=C/C(C)C=O,0
C=NS/C(Cl)=C/C(C)=C/O,4
C=NS[C@@H](Cl)[C@@H]1C(=C)[C@@H]1O,26
C/N=S1C(Cl)=C/1/C(C)=C/O,50

isomer,energy
CC(=O)NCC(Br)C(C)=O,0
CC(=O)NCC(Br)CC=O,7
CC(=O)NC/C(Br)=C/CO,20
CC(=O)NC[C@@H](Br)[C@@H]1CO1,29
C/C(O)=N\C[C@@H](Br)[C@@H]1CO1,43
C=C(O)NC[C@@H](Br)[C@@H]1CO1,53

isomer,energy
CSN=C=C(O)F,0
CSC(F)=C=NO,23
CS[N+]([O-])=C=CF,49
CSN(O)C#CF,62